Calculated reactions and barriers (gas phase, electronic energies; products apart; ±0.6 kcal/mol)

reactant: CC(O[CH2:1][F:2])C(=S)[SH:3]
product: CC1O[CH2:1][S:3]C1=S.[FH:2]
bonds: broken C1-F2, S3-H4; formed C1-S3, F2-H4
barrier: 39.8 kcal/mol
reaction energy: -2.2 kcal/mol

reactant: C[CH:1](OCF)C(S)=[S:2]
product: C[C:1](OCF)=C(S)[SH:2]
bonds: broken C1-H3; formed S2-H3
barrier: 62.3 kcal/mol
reaction energy: 9.6 kcal/mol

reactant: CC(O[CH2:1][F:2])[C:3](S)=[S:4]
product: C[C@H]1O[CH2:1][S:4][C@:3]1(S)[F:2]
bonds: broken C1-F2; formed C1-S4, F2-C3
barrier: 66.3 kcal/mol
reaction energy: -1.8 kcal/mol

reactant: FC[O:3][CH:2](C(=S)S)[CH3:1]
product: FC[OH:3].S=C(S)[CH:2]=[CH2:1]
bonds: broken C1-H4, C2-O3; formed O3-H4
barrier: 67.3 kcal/mol
reaction energy: 19.4 kcal/mol

reactant: CC(C(=S)[SH:3])[O:1][CH2:2]F
product: CC(C(=S)[S:3][CH2:2]F)[OH:1]
bonds: broken O1-C2, S3-H4; formed O1-H4, C2-S3
barrier: 73.0 kcal/mol
reaction energy: 1.7 kcal/mol